Addition: 6 computed examples (electronic energies, gas phase; relative to separate molecules; machine-learned potential)

(reaction energy; kcal/mol)
- Br/C=C1\CCN1.C[C@H](S)[C@H]1CS1 → C[C@H](S[C@@]1(CBr)CCN1)[C@H]1CS1: -22.0 ± 0.8
- C=C([SiH3])NO.O=CSC#CF → C=C(NO)[SiH2]OCSC#CF: -40.4 ± 0.8
- ClC=C1N2OOON12.N=CC(O)N=S → N=C/C(O)=N/SC1(CCl)N2OOON21: -58.8 ± 2.2
- C1=NC2=C(CS2)O1.P/N=C\CS → P/N=C\[C@H](S)[C@@]12CSC1=NCO2: -23.9 ± 0.8
- CC#CSC=O.COC(=O)CP → C=C=C(SC=O)C(O)(CP)OC: 3.3 ± 0.8
- C=C1CC1.CC(=N)OC=O → C=C(NCC1CC1)OC=O: -22.0 ± 0.7